Calculated relative energies of isomers, kJ/mol (electronic energies, gas phase; best shapes found; ±2 kJ/mol)

isomer,energy
C=CC(C)C(N)=O,0
CC1=CCOC1N,63
CC1=COCC1N,84
C/C(C=N)=C/CO,106
C[C@@]12CCO[C@@H]1N2,127